Computed reactions and their energies (electronic energies, gas phase; products apart; closed-shell steps only; ±0.7 kcal/mol)

product, reaction energy (kcal/mol)

From C[C@]1(N)O[C@@H](S)[SiH2]C1=S
CC(N)(O)C(=S)[SiH2]C=S	5
CC(=N)C(=S)[SiH2]C(O)S	2
C=C(N)C(=S)[SiH2]C(O)S	5
C[C@]1([NH3+])O[C@@H](S)[SiH]=C1[S-]	27
C=C(N)OC(S)[SiH2]C=S	18


From C=C1CN(C)NC1=C
C=NCC(=C)C(C)=N	-18
CN1CC2=C(CC2)N1	25


From C=C(C)CC1=C(O)CC1
C=C(C)CC(=C)C(=C)O	-5
C=C(C)CC1CCC1=O	-11
C=C(C)CC(=C=O)CC	-9


From C1=CN(c2cccs2)C=CN1
C1=CS[C@]2(C1)[C@H]1C=NC=CN12	24
C#C.N=C/C=N/c1cccs1	43
C1=NCC=[N+](c2cccs2)[CH-]1	15
C1=CNC=CN=1.c1ccsc1	62
C=C=CC(=S)N1C=CNC=C1	29


From CSC(Br)(C#CF)C(C)=O
CSC1=C=C(F)OC1(C)Br	-3
CSC1(C)OC(F)=C=C1Br	3
CSC(=C=C(F)Br)C(C)=O	-18
C=S.CC(=O)C(Br)=C=CF	9
C=C=O.CSC(Br)=C=CF	9
C=C(O)C(Br)(C#CF)SC	10


From C=CC[C@H]1C[C@@H](C=C)P1
C=C[C@@H]1C[C@@H]2C[C@@H](C)P21	-5
C=CC=C.C=CCC=P	27